Computed reactions, easiest found (gas phase, no zero-point energy; relative to separate molecules; closed-shell steps only)

Reactant: C=C1C(C)P1C.CSC1=CCN1
Product: CSC1=NC[C@@H]1[C@@]1(C)[C@H](C)P1C
Barrier: 20.3 ± 0.8 kcal/mol
Reaction energy: -47.3 ± 0.8 kcal/mol

Reactant: C=C1C(C)P1C.CSC1=CCN1
Product: CSC1=NC[C@@H]1C[C@@H]1[C@H](C)P1C
Barrier: 21.7 ± 0.8 kcal/mol
Reaction energy: -46.3 ± 0.8 kcal/mol

Reactant: C=C1C(C)P1C.CSC1=CCN1
Product: CS[C@@]1(C[C@@H]2[C@@H](C)P2C)C=CN1
Barrier: 32.0 ± 0.9 kcal/mol
Reaction energy: -32.7 ± 0.8 kcal/mol

Reactant: C=C1C(C)P1C.CSC1=CCN1
Product: CS[C@@]1([C@@]2(C)[C@H](C)P2C)C=CN1
Barrier: 34.7 ± 0.9 kcal/mol
Reaction energy: -33.1 ± 0.9 kcal/mol

---

Reactant: C=C(P)[C@@H]1ON[C@@H](C)O1
Product: CC(=P)[C@@H]1ON[C@@H](C)O1
Barrier: 59.9 ± 0.7 kcal/mol
Reaction energy: -2.7 ± 0.6 kcal/mol

Reactant: C=C(P)[C@@H]1ON[C@@H](C)O1
Product: CC(=O)NO/C=C(\C)P
Barrier: 70.4 ± 2.1 kcal/mol
Reaction energy: -11.0 ± 0.6 kcal/mol